Calculated reaction path (gas phase, electronic energies; machine-learned potential, ±0.7 kcal/mol)

CC1=CC(=S)N=CCC1 → C=CN1C(=S)C1C(=C)C ([3,3] sigmatropic shift)

18
reactant, positions in Å
C -1.69 -0.56 1.52
C -0.42 -0.26 0.78
C 0.59 0.44 1.33
C 1.84 0.61 0.56
S 3.26 -0.02 1.08
N 1.77 1.36 -0.60
C 0.91 1.24 -1.53
C -0.16 0.21 -1.69
C -0.24 -0.85 -0.60
H -2.55 -0.17 0.97
H -1.83 -1.63 1.62
H -1.68 -0.11 2.51
H 0.55 0.80 2.34
H 0.96 1.99 -2.31
H -0.03 -0.27 -2.67
H -1.11 0.76 -1.76
H -1.07 -1.52 -0.82
H 0.67 -1.45 -0.61

18
transition state, 51.0 kcal/mol above the reactant
C -1.81 -0.10 1.52
C -0.50 -0.45 0.88
C 0.67 0.22 1.28
C 1.85 0.28 0.41
S 3.22 -0.57 0.26
N 1.37 1.40 -0.18
C 0.62 1.37 -1.31
C 0.46 0.28 -2.11
C -0.45 -1.31 -0.19
H -2.53 0.22 0.76
H -2.24 -0.95 2.04
H -1.70 0.71 2.24
H 0.66 0.87 2.14
H 0.08 2.29 -1.51
H 1.13 -0.56 -2.05
H -0.19 0.34 -2.97
H -1.36 -1.74 -0.59
H 0.49 -1.74 -0.51

18
product, 37.3 kcal/mol relative to the reactant
C -1.84 0.14 1.50
C -0.57 -0.52 1.06
C 0.62 0.37 1.03
C 1.80 0.04 0.20
S 3.00 -0.95 -0.21
N 1.03 1.03 -0.26
C 0.37 1.19 -1.48
C 0.89 0.79 -2.64
C -0.49 -1.81 0.72
H -2.11 0.95 0.82
H -2.66 -0.57 1.53
H -1.73 0.58 2.49
H 0.74 1.04 1.88
H -0.57 1.72 -1.41
H 1.85 0.28 -2.68
H 0.36 0.97 -3.56
H -1.37 -2.43 0.73
H 0.45 -2.26 0.42

Changing bonds at start, saddle and product (Å; atoms numbered as listed): C8–C9 1.52, 2.65, 4.46; C3–N6 2.44, 2.01, 1.50